Addition, calculated (gas phase, electronic energies; relative to separate molecules; closed-shell steps only; ±4 kJ/mol)

(reaction energy, barrier; kJ/mol)
- N=C([SiH3])PN.S=C=C1OCP1 → N=C([SiH2]S/C=C1/OCP1)PN: -244, 53
- CC(O)CCBr.OC1=CCC=C1 → OC1=CCC[C@H]1C[C@@H](O)CCBr: -80, 266
- C=C=C=O.N=C1NNCO1 → C=CC(=O)NC1=NNCO1: -225, 85
- CC1CCCS1.O=C(O)C#CF → C[C@H]1CC[C@@H](C(F)=C=C(O)O)S1: -89, 233
- C/C(C=N)=C\N.F[C@H]1[C@@H]2CSN12 → C/C(=C/N)[C@H](N)[C@@]12CSN1[C@H]2F: -65, 148
- C/C=C/Cl.CCNP(C)O → CCC(Cl)N(CC)P(C)O: -99, 272
- C[C@H](O)[C@H](N)S.N/C=C\C#CO → C[C@H](O[C@@H](C#CO)CN)[C@H](N)S: -9, 282
- C/C=C\Cl.CCBOC=O → C/C=C(\Cl)C(O)OBCC: -33, 315
- C1CCPOC1.CN=C=NSC → C/N=C/N(SC)P1CCCCO1: -137, 158